Easiest reactions found, calculated (gas phase, electronic energies; reactants and products apart; closed-shell steps only)

reaction, barrier, reaction energy (kcal/mol)
C=CC(C)(/C=C(/C)N)CC -> C=C.CC/C(C)=C/C(C)=N | 59.4 ± 2.1 | 20.0 ± 0.7
CCC1(Cl)CN1S -> CC/C(CCl)=N/S | 36.5 ± 2.1 | -19.9 ± 0.5
CCC1(Cl)CN1S -> [CH2-]/[N+](S)=C(\Cl)CC | 44.5 ± 0.5 | 27.9 ± 0.5
CCC1(Cl)CN1S -> CCC1(Cl)C[NH+]1[S-] | 45.1 ± 0.5 | 10.2 ± 0.5
CCC1(Cl)CN1S -> CCC(C)(Cl)N=S | 48.6 ± 2.1 | -6.0 ± 2.1
CCC1(Cl)CN1S -> C/C=C(\Cl)CNS | 56.0 ± 0.5 | -12.6 ± 0.5
CCC1(Cl)CN1S -> CCC1=CN1S.Cl | 62.5 ± 0.6 | 50.2 ± 0.5
C/C(=C\N)CO.CC(=O)[SiH3] -> C/C(=C\O)[C@@H](N)[C@@](C)(O)[SiH3] | 31.8 ± 0.7 | -14.1 ± 0.7
C/C(=C\N)CO.CC(=O)[SiH3] -> C/C(=C\N)CO[SiH3].CC=O | 36.3 ± 0.7 | -25.8 ± 0.7
C/C(=C\N)CO.CC(=O)[SiH3] -> C=C(CO)[C@@H](N)[C@@](C)(O)[SiH3] | 36.9 ± 0.7 | -8.1 ± 0.7
C/C(=C\N)CO.CC(=O)[SiH3] -> C[C@@H]([SiH3])O[C@@](C)(C=N)CO | 43.4 ± 0.7 | -7.5 ± 0.7
C/C(=C\N)CO.CC(=O)[SiH3] -> C.C/C(=C\N)COC(=O)[SiH3] | 61.1 ± 0.7 | -16.7 ± 0.7
CC1CCC(=O)SC1 -> CC1CC=C(O)SC1 | 67.8 ± 0.6 | 14.9 ± 0.6
CC1CCC(=O)SC1 -> CC(CS)CC=C=O | 68.7 ± 0.6 | 28.9 ± 0.6
CC1CCC(=O)SC1 -> CC(C=S)CCC=O | 68.7 ± 0.6 | 27.2 ± 0.6
CC1CCC(=O)SC1 -> C=C(C)CCC(O)=S | 73.2 ± 0.6 | 18.9 ± 0.6
CC1CCC(=O)SC1 -> C=C(C)CCC(=O)S | 76.0 ± 0.7 | 16.7 ± 0.6
CC1CCC(=O)SC1 -> CC1CCC(=S)OC1 | 81.6 ± 0.7 | 15.2 ± 0.6
CC1CCC(=O)SC1 -> O[C@@]12CC[C@@H](CS1)C2 | 87.7 ± 0.6 | 5.9 ± 0.6
COO[C@@H]1B(C)[C@@H]1C -> COB(C)C(C)C=O | 4.6 ± 0.6 | -128.1 ± 0.6
C=NC(=O)C1(C)NS1 -> C=NC(=O)/C(C)=[NH+]/[S-] | 30.5 ± 2.1 | -8.2 ± 0.6
C=NC(=O)C1(C)NS1 -> C=NC(=O)SC(C)=N | 48.9 ± 2.1 | -16.6 ± 0.6
C=NC(=O)C1(C)NS1 -> C=C1NS1.CN=C=O | 61.8 ± 0.6 | 22.2 ± 0.6